Isomers by computed energy, kcal/mol (gas phase, no zero-point energy; best shapes found; ±0.6 kcal/mol)

| isomer | energy |
|---|---|
| C=C/C(F)=C1\C=C(C)C1 | 0.0 |
| C=C(C)/C=C1/CC=C1F | 0.3 |
| C=C(C)C#C/C(F)=C\C | 3.6 |
| C=CC(F)=C=CC(=C)C | 5.6 |
| C#C/C(F)=C\CC(=C)C | 10.5 |
| CC1=CC2=C(F)C2CC1 | 18.6 |
| C=C=C(F)C1=CC1(C)C | 40.8 |

| isomer | energy |
|---|---|
| C[Si@@H]1CSC[C@@H](CO)C1 | 0.0 |
| C[SiH](C)CS/C=C/CO | 17.5 |
| C[SiH](C)CSCC1CO1 | 27.5 |